[R]NC(N)=S ([1,3] hydrogen shift): calculated barriers against R (gas phase, no zero-point energy; closed-shell steps only; lowest routes found)

R = methoxycarbonyl: COC(=O)NC(N)=S → CO/C([O-])=N/C([NH3+])=S

| R | barrier (kcal/mol) | reaction energy (kcal/mol) |
|---|---|---|
| 4-cyanophenyl | 43.3 ± 0.8 | +25.4 ± 0.8 |
| 4-(trifluoromethyl)phenyl | 43.9 ± 1.0 | +26.1 ± 1.0 |
| 2-thienyl | 44.1 ± 0.6 | +24.7 ± 0.6 |
| tert-butyl | 44.2 ± 0.6 | +27.4 ± 0.6 |
| chloro | 44.2 ± 0.3 | +23.3 ± 0.4 |
| 4-chlorophenyl | 44.2 ± 0.8 | +26.6 ± 0.8 |
| 2-furyl | 44.3 ± 0.6 | +24.5 ± 0.6 |
| 4-pyridyl | 44.4 ± 0.7 | +26.8 ± 0.7 |
| hydroxy | 44.4 ± 0.4 | +22.3 ± 0.4 |
| 4-fluorophenyl | 44.5 ± 0.8 | +26.8 ± 0.8 |
| chloromethyl | 44.8 ± 0.5 | +26.4 ± 0.5 |
| phenyl | 45.2 ± 0.7 | +28.0 ± 0.7 |
| cyanomethyl | 45.4 ± 0.5 | +25.2 ± 0.5 |
| 4-methylphenyl | 45.4 ± 0.8 | +28.1 ± 0.8 |
| vinyl | 45.4 ± 0.4 | +27.2 ± 0.5 |
| 4-aminophenyl | 45.6 ± 0.8 | +28.3 ± 0.8 |
| 4-methoxyphenyl | 45.6 ± 0.8 | +27.8 ± 0.8 |
| isopropyl | 46.0 ± 0.5 | +28.1 ± 0.5 |
| methyl | 46.1 ± 0.3 | +28.2 ± 0.4 |
| ethyl | 46.1 ± 0.4 | +28.3 ± 0.4 |
| difluoromethyl | 46.3 ± 0.5 | +26.2 ± 0.5 |
| 2-hydroxyethyl | 46.3 ± 0.5 | +27.8 ± 0.5 |
| isopropenyl | 46.4 ± 0.5 | +29.8 ± 0.5 |
| cyclobutyl | 46.5 ± 0.6 | +28.4 ± 0.6 |
| acetoxy | 46.5 ± 0.6 | +25.7 ± 0.6 |
| amino | 46.6 ± 0.4 | +25.6 ± 0.4 |
| propargyl | 46.7 ± 0.5 | +27.9 ± 0.5 |
| cyano | 46.9 ± 0.5 | +24.6 ± 0.5 |
| allyl | 47.1 ± 0.5 | +28.9 ± 0.5 |
| mercapto | 47.1 ± 0.3 | +25.6 ± 0.4 |
| trifluoromethyl | 47.4 ± 0.6 | +26.5 ± 0.6 |
| aminomethyl | 47.6 ± 0.4 | +29.6 ± 0.4 |
| benzyl | 47.6 ± 0.8 | +28.8 ± 0.8 |
| oxiranyl | 47.6 ± 0.5 | +28.3 ± 0.5 |
| methoxymethyl | 47.8 ± 0.5 | +30.0 ± 0.5 |
| fluoro | 48.0 ± 0.3 | +24.8 ± 0.4 |
| carboxymethyl | 48.0 ± 0.6 | +29.4 ± 0.6 |
| trifluoromethoxy | 48.1 ± 0.6 | +24.2 ± 0.7 |
| methoxy | 48.4 ± 0.4 | +28.3 ± 0.5 |
| cyclopropyl | 48.5 ± 0.5 | +29.1 ± 0.5 |
| 2-oxopropyl | 49.0 ± 0.6 | +30.6 ± 0.6 |
| fluoromethyl | 49.1 ± 0.4 | +29.8 ± 0.4 |
| phenoxy | 49.1 ± 0.8 | +26.6 ± 0.8 |
| H | 49.3 ± 0.3 | +29.3 ± 0.3 |
| dimethylphosphino | 49.7 ± 0.5 | +30.1 ± 0.6 |
| dimethylamino | 50.0 ± 0.5 | +31.5 ± 0.6 |
| silyl | 50.0 ± 0.4 | +30.3 ± 0.4 |
| methylthio | 50.1 ± 0.4 | +28.9 ± 0.5 |
| dihydroxyboryl | 52.8 ± 0.5 | +35.7 ± 0.5 |
| carboxy | 57.3 ± 0.5 | +32.1 ± 0.5 |
| methoxycarbonyl | 57.7 ± 0.6 | +34.8 ± 0.6 |
| formyl | 58.5 ± 0.4 | +34.0 ± 0.4 |
| acetyl | 58.8 ± 0.5 | +33.7 ± 0.5 |